Loss of hydrogen chloride, calculated reaction energy (electronic energies, gas phase; products apart; closed-shell steps only; ±0.6 kcal/mol)

reaction energy in kcal/mol
CCO[C@@H](C)[C@@](C)(N)Cl | CCOC(C)C(C)=N.Cl | 16
CCC1(Cl)C(C)=C1F | C=C1C(F)=C1CC.Cl | 26
C[C@@H]1NCC[C@]1(S)Cl | CC1NCCC1=S.Cl | 13
N=N[C@@]1([SiH3])O[C@H]1C(=O)Cl | Cl.O=C1N=N[C@@]2([SiH3])O[C@@H]12 | 11
CC(C)(O)[C@@H](Cl)C[C@H](N)Cl | CC(C)(O)/C=C/C(N)Cl.Cl | 22
CC(=O)CC(Br)CCCl | C=CC(Br)CC(C)=O.Cl | 19
CC(=O)C(Br)CCl | C=C(Br)C(C)=O.Cl | 18
C=C1COC1CCl | C=C1COC1=C.Cl | 13
ClCC(Br)c1ccco1 | C=C(Br)c1ccco1.Cl | 17
N=C1C=C(Cl)CC(CS)C1 | Cl.N=C1C=C=CC(CS)C1 | 62